Calculated reactions, lowest barriers found (electronic energies, gas phase; products apart)

C=CSN(C=S)C(F)N(C)C

| product | barrier (kJ/mol) | reaction energy (kJ/mol) |
|---|---|---|
| CN(C)C(F)/N=C/SCC=S | 110 ± 3 | -31 ± 3 |
| CC=S.CN(C)/C(F)=N/C=S | 219 ± 3 | 10 ± 3 |

CN/C=C/N(C)OC

| product | barrier (kJ/mol) | reaction energy (kJ/mol) |
|---|---|---|
| C/N=C\CNC.C=O | 112 ± 2 | -75 ± 2 |
| C/N=C\C(NC)OC | 148 ± 9 | -134 ± 2 |
| C=O.CN/C=C/NC | 153 ± 9 | -81 ± 2 |

C[C@@]12O[C@@H]1C=C2F

| product | barrier (kJ/mol) | reaction energy (kJ/mol) |
|---|---|---|
| CC1=C(F)[C@H]2O[C@@H]12 | 75 ± 2 | 4 ± 2 |
| CC1(C=O)C=C1F | 96 ± 2 | -34 ± 2 |
| Cc1occc1F | 152 ± 9 | -249 ± 2 |
| CC1=C(F)CC1=O | 183 ± 9 | -201 ± 2 |
| CC1(F)C=CC1=O | 189 ± 2 | -186 ± 2 |